[1,3] hydrogen shift, calculated barrier (electronic energies, gas phase; closed-shell steps only)

barrier in kJ/mol
CCC(C)/C(O)=C(/N)O | CC[C@H](C)[C@@H](O)C(N)=O | 199 ± 3
C=C(S)C(=O)CC(N)=O | C=C(S)C(=O)CC(=N)O | 207 ± 3
CS[C@H](C)[C@H](C)/C(C)=C\N=O | C/[S+]=C(\C)[C@H](C)[C@@H](C)/C=N\[O-] | 258 ± 9
C#CC(=O)CC(=O)CF | C#C/C(O)=C/C(=O)CF | 265 ± 3
CCC(C)(CC)C(C)=N | C=C(N)C(C)(CC)CC | 274 ± 3
CC(=O)CCS | C=C(O)CCS | 290 ± 2
COc1sc(=O)[nH]c1O | COc1sc([O-])nc1[OH2+] | 295 ± 3
CC(O)NN(C)CF | CC(O)[NH2+]N(C)[CH-]F | 299 ± 2
C[C@H]1[C@H]2CC(=O)[C@@]12O | C[C@H]1[C@H]2C=C(O)[C@@]12O | 315 ± 1
C[C@H](N)[C@@]1(C)OCCC1=O | C[C@H](N)[C@@]1(C)OCC=C1O | 327 ± 3